Addition, calculated barrier and reaction energy (gas phase, no zero-point energy; relative to separate molecules; closed-shell steps only; ±4 kJ/mol)

barrier, reaction energy in kJ/mol
- CC1=C(NO)N(Cl)O1.COC(C)N=O → CO/C(C)=N/O[C@]1(C)ON(Cl)[C@H]1NO: 104, -224
- C=CC(C)(Cl)Br.ClC1=CCOC1 → C[C@](Cl)(Br)CC[C@@]1(Cl)C=COC1: 145, -143
- CC(=S)C1CP1.Cc1oo[nH]oc1S → C=C(S[C@]1(S)ONOO[C@H]1C)[C@H]1CP1: 162, -69
- C=C/C=N/C.CC1(F)NC1=S → CN/C=C\CCC1(F)NC1=S: 183, -67
- CC(C=N)C=N.NC1=CC(F)N1 → C[C@H](C=N)[C@H](N)[C@]1(N)C=C(F)N1: 232, -72
- CC(=O)C(O)O.SCCS → C[C@](O)(C(O)O)[C@@H](S)CS: 327, -56